Easiest reactions found, calculated (gas phase, electronic energies; products apart; closed-shell steps only)

reaction, barrier, reaction energy (kJ/mol)
C=C(CO)O/C=C\C -> C#CCO.CCC=O | 261 ± 1 | +106 ± 1
C=C(CO)O/C=C\C -> C=CC=O.C=CCO | 270 ± 8 | +49 ± 1
C=C(CO)O/C=C\C -> C=C=CO.CCC=O | 286 ± 2 | +93 ± 2
C=C(CO)O/C=C\C -> C/C=C\CC(=O)CO | 301 ± 1 | -81 ± 1
OC1([SiH3])CN1 -> [CH2-]/[NH+]=C(/O)[SiH3] | 148 ± 1 | +88 ± 2
OC1([SiH3])CN1 -> NCC(=O)[SiH3] | 170 ± 2 | -72 ± 1
OC1([SiH3])CN1 -> O[SiH3].[C]1CN1 | 186 ± 2 | +129 ± 1
OC1([SiH3])CN1 -> O.[SiH3]C1=NC1 | 255 ± 1 | +68 ± 1
OC1([SiH3])CN1 -> CNC(=O)[SiH3] | 304 ± 2 | -135 ± 1
C[C@@H]1C(O)=C[C@H]1ON -> C/C=C(O)/C=C/ON | 115 ± 2 | -34 ± 2
C[C@@H]1C(O)=C[C@H]1ON -> C[C@H]1C=C[C@H]1O.N=O | 240 ± 2 | +140 ± 2
C[C@@H]1C(O)=C[C@H]1ON -> C[C@@H]1C(=O)C[C@H]1ON | 277 ± 2 | -57 ± 2
C[C@@H]1C(O)=C[C@H]1ON -> CC1C=CC1=O.NO | 284 ± 3 | +29 ± 2
CC#C/C(=C/S)CC=O -> CC#C[C@@]1(C=S)C[C@@H]1O | 81 ± 3 | +67 ± 3
CC#C/C(=C/S)CC=O -> C=C(C#CC)CS.[C-]#[O+] | 205 ± 3 | +10 ± 3
CC#C/C(=C/S)CC=O -> CC1=C=C2C[C@@H](O1)[C@@H]2S | 271 ± 3 | +217 ± 3
CC#C/C(=C/S)CC=O -> C=C=C=C(CS)CC=O | 307 ± 3 | +58 ± 3
CC#C/C(=C/S)CC=O -> CC1=C=C2C[C@@H]1O[C@@H]2S | 347 ± 3 | +265 ± 3